Easiest reactions found, calculated (electronic energies, gas phase; reactants and products apart; closed-shell steps only)

Start: CC(C)(N)C#CS
- CC(C)(N)C=C=S: barrier 46.6 ± 0.5 kcal/mol   ΔE = -13.3 ± 0.5 kcal/mol
- CC1(C)[C-]=C(S)[NH2+]1: barrier 54.5 ± 0.5 kcal/mol   ΔE = 50.6 ± 0.5 kcal/mol
- C#CS.CC(C)=N: barrier 66.6 ± 0.5 kcal/mol   ΔE = 19.5 ± 0.5 kcal/mol
- CC1(C)N/C1=C/S: barrier 85.0 ± 0.5 kcal/mol   ΔE = 4.6 ± 0.5 kcal/mol


Start: N/C(=C/SCO)OCO
- C=O.NC(=O)CSCO: barrier 22.4 ± 0.6 kcal/mol   ΔE = -7.8 ± 0.6 kcal/mol
- C=O.NC1(OCO)CS1: barrier 27.8 ± 0.6 kcal/mol   ΔE = 22.4 ± 0.6 kcal/mol
- C=O.NC(C=S)OCO: barrier 49.9 ± 0.6 kcal/mol   ΔE = 23.6 ± 0.6 kcal/mol
- C=O.N/C(O)=C/SCO: barrier 52.8 ± 0.6 kcal/mol   ΔE = 9.6 ± 0.6 kcal/mol


Start: CCC1(C)CO1.CO/N=C1\NS1
- CCC(C)([O-])C[O+](C)/N=C1\NS1: barrier 68.9 ± 0.8 kcal/mol   ΔE = 54.0 ± 0.8 kcal/mol


Start: C=C(C)/N=C(\F)C(C)C
- CC(C)=NC(F)=C(C)C: barrier 59.5 ± 0.6 kcal/mol   ΔE = 2.1 ± 0.6 kcal/mol
- C=C(C)NC(F)=C(C)C: barrier 74.2 ± 0.6 kcal/mol   ΔE = 8.6 ± 0.6 kcal/mol
- CC(C)C(F)N=C1CC1: barrier 78.7 ± 0.6 kcal/mol   ΔE = 26.6 ± 0.6 kcal/mol


Start: C/C(O)=N/N=S.ClC1(Cl)[C@@H]2N[C@@H]21
- C/C(O)=N/NSN1[C@@H]2[C@@H]1C2(Cl)Cl: barrier 28.6 ± 0.8 kcal/mol   ΔE = -13.9 ± 0.8 kcal/mol
- C[C@@H](O)/N=N/S[C@]12N[C@H]1C2(Cl)Cl: barrier 66.3 ± 0.9 kcal/mol   ΔE = -16.0 ± 0.8 kcal/mol


Start: C=N/C=C/C(C)(C)Cl
- CC(C)(Cl)C1C=NC1: barrier 39.2 ± 0.6 kcal/mol   ΔE = 4.9 ± 0.6 kcal/mol
- C=N/C=C/C(=C)C.Cl: barrier 46.7 ± 0.6 kcal/mol   ΔE = 15.4 ± 0.6 kcal/mol
- C=N[C@@H]1[C@@H](Cl)C1(C)C: barrier 52.0 ± 2.2 kcal/mol   ΔE = 10.1 ± 0.6 kcal/mol
- C=N/C=C/C(C)CCl: barrier 62.9 ± 0.7 kcal/mol   ΔE = 3.0 ± 0.6 kcal/mol


Start: COCC(C)(N)OC
- CO.COCC(C)=N: barrier 52.8 ± 0.6 kcal/mol   ΔE = 14.0 ± 0.6 kcal/mol
- C=C(COC)OC.N: barrier 73.7 ± 0.6 kcal/mol   ΔE = 17.9 ± 0.6 kcal/mol


Start: C=C=C(F)F.C[C@@H]1[C@H]2C(=S)[C@@H]12
- C=C1SC2=C[C@@H](C)[C@@H]2C1(F)F: barrier 19.6 ± 0.8 kcal/mol   ΔE = -73.9 ± 0.8 kcal/mol
- C#CC(F)(F)S[C@@H]1[C@H]2[C@H](C)[C@@H]12: barrier 25.0 ± 0.8 kcal/mol   ΔE = -20.2 ± 0.8 kcal/mol
- C[C@@H]1C2=C(SCC=C(F)F)[C@H]21: barrier 27.1 ± 0.8 kcal/mol   ΔE = -10.3 ± 0.8 kcal/mol


Start: NC#CPO
- N[C]/C=P\O: barrier 44.7 ± 0.3 kcal/mol   ΔE = 12.6 ± 0.3 kcal/mol
- NC=C=PO: barrier 49.6 ± 0.4 kcal/mol   ΔE = -9.7 ± 0.4 kcal/mol
- N=C=C=P.O: barrier 50.5 ± 0.4 kcal/mol   ΔE = 30.1 ± 0.3 kcal/mol
- C#CN.O=P: barrier 53.6 ± 0.4 kcal/mol   ΔE = 33.6 ± 0.3 kcal/mol
- NC(O)=C=P: barrier 66.0 ± 0.4 kcal/mol   ΔE = 10.0 ± 0.3 kcal/mol
- NC#CP=O.[H][H]: barrier 69.0 ± 0.5 kcal/mol   ΔE = 27.8 ± 0.3 kcal/mol
- N=C=CPO: barrier 73.9 ± 0.3 kcal/mol   ΔE = -10.7 ± 0.4 kcal/mol


Start: CO[C@@H]1CC[C@H]2O[C@@H]1O2
- COC(C=O)CCC=O: barrier 35.3 ± 0.4 kcal/mol   ΔE = -13.1 ± 0.4 kcal/mol


Start: CC(O)OC(=C=O)CO
- CC=O.O=CC(=O)CO: barrier 42.2 ± 0.5 kcal/mol   ΔE = -2.7 ± 0.4 kcal/mol
- CC=O.O=C=C(O)CO: barrier 50.9 ± 0.4 kcal/mol   ΔE = 16.3 ± 0.4 kcal/mol
- C=O.CC(O)OC#CO: barrier 57.1 ± 0.4 kcal/mol   ΔE = 54.4 ± 0.4 kcal/mol
- C[C@@H](O)O[C@@H]1COC1=O: barrier 60.8 ± 0.4 kcal/mol   ΔE = -21.4 ± 0.4 kcal/mol
- C[C@@H](O)O[C@@H]1CO1.[C-]#[O+]: barrier 66.2 ± 0.4 kcal/mol   ΔE = 1.5 ± 0.4 kcal/mol


Start: O/C(F)=C1/CC1Cl
- Cl.O=C(F)C1=CC1: barrier 30.5 ± 0.5 kcal/mol   ΔE = 9.7 ± 0.5 kcal/mol
- F.O=C=C1CC1Cl: barrier 48.6 ± 0.5 kcal/mol   ΔE = 6.8 ± 0.5 kcal/mol
- OC#CC(Cl)CF: barrier 81.4 ± 0.5 kcal/mol   ΔE = 9.6 ± 0.5 kcal/mol